Isomers by computed energy, kcal/mol (gas phase, electronic energies; best shapes found; from a machine-learned potential, ±0.8 kcal/mol)

| isomer | energy |
|---|---|
| C[C@H](O)COC1=N[C@@H](O)CO1 | 0.0 |
| CC(O)COC(=N)OCC=O | 13.5 |
| C[C@H]1CO[C@@]2(NOCCO2)O1 | 40.2 |
| CC(O)COC1=NOCCO1 | 44.3 |
| C=CO[C@H](N=O)OC[C@H](C)O | 78.0 |